Calculated reactions, lowest barriers found (electronic energies, gas phase; relative to the pair in contact; products in contact; closed-shell steps only; ±3 kJ/mol)

Start: C=C[O-].COC(=O)/C=C/OC(C)=O
  C=COC(/C=C(\[O-])OC)OC(C)=O   barrier 30 kJ/mol; energy change -24 kJ/mol
  COC1=C[C@H]2O[C@@](C)([O-])O[C@H]2CO1   barrier 210 kJ/mol; energy change 26 kJ/mol


Start: COC(=O)/C=C\Br.O=[N+]=O
  CO[N+](=O)[O-].[O+]#C/C=C\Br   barrier 83 kJ/mol; energy change 26 kJ/mol
  C=C(O[N+](=O)Br)C(=O)OC   barrier 219 kJ/mol; energy change 12 kJ/mol
  C/[O+]=C1\O[C@H](Br)[C@@H]1[N+](=O)[O-]   barrier 283 kJ/mol; energy change -48 kJ/mol


Start: C=[O+]C.CO/C=C\C(=O)OC
  C=O.COC(=C/C=[O+]/C)OC   barrier 188 kJ/mol; energy change -68 kJ/mol


Start: COC(=O)/C=C\F.C[O-]
  CO.COC(=O)/C=[C-]\F   barrier 5 kJ/mol; energy change -6 kJ/mol
  CO/C([O-])=C/C(F)OC   barrier 24 kJ/mol; energy change -118 kJ/mol


Start: C#CC/C=C/C(=O)OC.[OH-]
  C#C/C=C/C=C(\[O-])OC.O   barrier 6 kJ/mol; energy change -130 kJ/mol
  [CH-]=C(O)C/C=C/C(=O)OC   barrier 63 kJ/mol; energy change -25 kJ/mol


Start: COC(=O)/C=C\CO.[Br-]
  CBr.O=C([O-])/C=C\CO   barrier 291 kJ/mol; energy change 94 kJ/mol